Calculated relative energies of isomers, kJ/mol (gas phase, no zero-point energy; best shapes found)

isomer,energy
CNC(=O)CC#N,0
C/N=C(/O)CC#N,69 ± 2
CN/C(O)=C\C#N,72 ± 2
CNC(=O)C=C=N,100 ± 2

isomer,energy
CCC(O)N(S)Cl,0
CCC(Cl)N(O)S,30 ± 2
CC(CCl)N(O)S,44 ± 2

isomer,energy
CNC(=O)COP(=O)(OC)OC,0
COP1(O)(OC)OCC(=O)N1C,70 ± 4
CN/C(O)=C/OP(=O)(OC)OC,101 ± 4
CNC(=O)C1OP1(O)(OC)OC,185 ± 4

isomer,energy
O=c1cc(Oc2ccccc2)[nH]c(=O)[nH]1,0
O=C1CC(Oc2ccccc2)=NC(=O)N1,32 ± 4
O=c1cc(Oc2ccccc2)[nH]c(O)n1,78 ± 4
O=C1CC(Oc2ccccc2)=[NH+]C([O-])=N1,150 ± 4
O=C1C=C(Oc2ccccc2)N=C([O-])[NH2+]1,166 ± 4

isomer,energy
C=C[C@]12CC=C[C@@]1(F)O2,0
FC1=CC2CC=C(C2)O1,89 ± 3
F[C@]12C[C@@H]3C=C[C@]1(C3)O2,149 ± 3
O=C(F)CC1CC#CC1,170 ± 3

isomer,energy
CCOc1onnc1Br,0
BrC1=NNOC12CCO2,100 ± 3
C[C@H]1O[C@@]12ONN=C2Br,119 ± 3
C[C@H]1O[C@]12ONN=C2Br,126 ± 3